Computed activation energies (gas phase, electronic energies; closed-shell steps only; machine-learned potential)

Sc1cccc(CBr)c1

| product | barrier (kcal/mol) | kind |
|---|---|---|
| C=C1C=CC(Br)C(S)=C1 | 63.4 ± 2.1 | [1,5] shift of a group |
| S=C1C=CC=C(CBr)C1 | 64.7 ± 0.6 | [1,3] hydrogen shift |
| S=C1C=C(CBr)C=CC1 | 64.8 ± 0.7 | hydrogen shift |
| S=C1C=CCC(CBr)=C1 | 87.3 ± 0.7 | [1,5] hydrogen shift |
| SC1=CC=C=C(CBr)C1 | 108.8 ± 0.6 |  |

CSc1cccc(CS(C)(=O)=O)c1

| product | barrier (kcal/mol) | kind |
|---|---|---|
| CSc1cccc(C=S(C)(=O)O)c1 | 63.1 ± 0.9 | [1,3] hydrogen shift |

OCCCc1cccc(CF)c1

| product | barrier (kcal/mol) | kind |
|---|---|---|
| FCC1=CC=CC2(CCCO2)C1 | 69.5 ± 0.8 |  |

CC(=O)Cc1cccc(CC(F)(F)F)c1

| product | barrier (kcal/mol) | kind |
|---|---|---|
| C/C(O)=C\c1cccc(CC(F)(F)F)c1 | 64.8 ± 1.1 | [1,3] hydrogen shift |
| C[C@H]1C=C2C=CC=C(CC(F)(F)F)[C@H]2O1 | 80.0 ± 1.1 |  |

CC(=O)Cc1cccc(COC(F)(F)F)c1

| product | barrier (kcal/mol) | kind |
|---|---|---|
| C/C(O)=C\c1cccc(COC(F)(F)F)c1 | 64.8 ± 1.1 | [1,3] hydrogen shift |
| O=C1CC2=CCC=C(COC(F)(F)F)C2C1 | 95.5 ± 2.3 |  |

OB(O)c1cccc(CC2CCC2)c1

| product | barrier (kcal/mol) | kind |
|---|---|---|
| CC/C=C/Cc1cccc(B(O)O)c1 | 77.7 ± 2.2 |  |
| C1=CCC1.C=C1C=C(B(O)O)C=CC1 | 78.6 ± 1.0 |  |

NCCc1cccc(Cl)c1

| product | barrier (kcal/mol) | kind |
|---|---|---|
| C=Cc1cccc(Cl)c1.N | 64.5 ± 0.7 | loss of ammonia |
| C=C1C=C(Cl)C=CC1.C=N | 67.5 ± 0.7 |  |
| Cl[C@H]1C=C[C@@H]2NCCC2=C1 | 84.0 ± 0.7 |  |
| NC/C=C1\C=CCC(Cl)=C1 | 99.1 ± 0.7 | [1,5] hydrogen shift |
| C=N.Cc1cccc(Cl)c1 | 102.2 ± 0.7 |  |

FC(F)(F)c1cccc(CBr)c1

| product | barrier (kcal/mol) | kind |
|---|---|---|
| FC(F)(F)C1=C[C@H]2[C@H]3[C@@H]1[C@]32CBr | 101.4 ± 0.8 |  |